Computed reactions, easiest found (gas phase, electronic energies; products apart; closed-shell steps only; machine-learned potential)

reaction, barrier, reaction energy (kcal/mol)
C=C(C)/C(CP)=N/OC >> C=C(C)C1(NOC)CP1  67.9 ± 0.7  14.6 ± 0.6
C=C(C)/C(CP)=N/OC >> C.C=C(C)/C(=C/P)N=O  75.8 ± 2.1  28.8 ± 0.6